Easiest reactions found, calculated (gas phase, electronic energies; reactants and products apart)

C=CC[C@@H]1N[C@@H]1O
1. C=CC[CH-]/[NH+]=C\O; barrier 2.15 ± 0.02 eV   energy change +1.10 ± 0.02 eV
2. C=CCC(O)C=N; barrier 2.65 ± 0.02 eV   energy change -0.67 ± 0.02 eV
3. C=CCC(=N)CO; barrier 2.83 ± 0.09 eV   energy change -0.76 ± 0.02 eV
4. C=CCC1C=N1.O; barrier 2.94 ± 0.02 eV   energy change +1.02 ± 0.02 eV
5. C1CO[C@H]2N[C@H]2C1; barrier 2.95 ± 0.02 eV   energy change -0.44 ± 0.02 eV
6. C=CCC(N)C=O; barrier 3.10 ± 0.02 eV   energy change -0.77 ± 0.02 eV
7. C[C@@H]1C[C@H]2[C@@H](O)N12; barrier 3.35 ± 0.02 eV   energy change +0.28 ± 0.02 eV

* * *

CNCC(O)(C=N)N(C)C
1. CNC.CNCC(=O)C=N; barrier 1.51 ± 0.03 eV   energy change +0.65 ± 0.03 eV
2. CNCC(O)([C-]=N)[NH+](C)C; barrier 2.42 ± 0.03 eV   energy change +2.09 ± 0.03 eV
3. C/N=C/C(O)(CN)N(C)C; barrier 2.49 ± 0.03 eV   energy change -0.19 ± 0.03 eV
4. CNCC(=C=N)N(C)C.O; barrier 2.61 ± 0.03 eV   energy change +1.18 ± 0.03 eV
5. CN(C)C([O-])=C=[NH2+].CNC; barrier 3.26 ± 0.03 eV   energy change +1.27 ± 0.03 eV

* * *

C#CC(F)N=C.C=CCN=C
1. C=N/C=C/C/C=C/C(F)N=C; barrier 1.23 ± 0.03 eV   energy change -2.04 ± 0.03 eV

* * *

CC(O)B1C(=S)N1N
1. CC(O)/[B-](C#[S+])=N/N; barrier 0.80 ± 0.02 eV   energy change +0.40 ± 0.02 eV
2. CC1OB1N(N)C=S; barrier 2.08 ± 0.03 eV   energy change -1.45 ± 0.02 eV
3. CC(O)B(N)N=C=S; barrier 2.59 ± 0.02 eV   energy change -4.03 ± 0.02 eV

* * *

C/C=C/CC(C)(N)OC
1. C/C=C/CC(C)=N.CO; barrier 2.34 ± 0.03 eV   energy change +0.65 ± 0.03 eV
2. C=CCC.COC(C)=N; barrier 2.43 ± 0.03 eV   energy change +0.44 ± 0.03 eV
3. C/C=C/C=C(/C)N.CO; barrier 2.47 ± 0.03 eV   energy change +0.56 ± 0.03 eV
4. C=C(N)C/C=C/C.CO; barrier 2.51 ± 0.03 eV   energy change +0.77 ± 0.03 eV
5. C=C(N)OC.C=CCC; barrier 2.86 ± 0.03 eV   energy change +0.98 ± 0.03 eV
6. C/C=C/C=C(\C)OC.N; barrier 3.44 ± 0.03 eV   energy change +0.54 ± 0.03 eV

* * *

CO[C@@](C)(O)[C@@H](C)F
1. CC(=O)C(C)F.CO; barrier 1.99 ± 0.03 eV   energy change +0.50 ± 0.02 eV
2. C=CC(C)(O)OC.F; barrier 2.70 ± 0.02 eV   energy change +0.70 ± 0.02 eV
3. CO[C@](C)(F)[C@H](C)O; barrier 2.94 ± 0.02 eV   energy change -0.09 ± 0.02 eV
4. CO/C(C)=C(\C)F.O; barrier 3.05 ± 0.03 eV   energy change +0.91 ± 0.02 eV